Easiest reactions found, calculated (gas phase, no zero-point energy; products apart; closed-shell steps only; machine-learned potential)

From B/C(CC)=N/O

| product | reaction energy (eV) | barrier (eV) |
|---|---|---|
| CCC1=[N+](O)[BH2-]1 | +0.71 ± 0.02 | 0.73 ± 0.02 |
| BO.CCC#N | -2.68 ± 0.02 | 1.34 ± 0.02 |
| B/C(CC)=[NH+]/[O-] | -0.01 ± 0.02 | 2.27 ± 0.02 |
| BC#[N+][O-].CC | +0.80 ± 0.02 | 2.92 ± 0.02 |
| B/C(=C\C)N=O.[H][H] | +2.15 ± 0.02 | 3.09 ± 0.02 |
| BC(=C)N=O.C | +1.56 ± 0.02 | 3.21 ± 0.02 |

---

From CP1CCC(P)C1

| product | reaction energy (eV) | barrier (eV) |
|---|---|---|
| CP1C=CCC1.P | +1.00 ± 0.02 | 3.04 ± 0.09 |
| CP1CC=CC1.P | +0.93 ± 0.02 | 3.04 ± 0.02 |
| CP1CCCPC1 | -0.32 ± 0.02 | 4.20 ± 0.09 |
| CCP(C)CC=P | +0.68 ± 0.02 | 4.85 ± 0.02 |
| CP(C)CCC=P | +0.69 ± 0.02 | 4.92 ± 0.02 |

---

From C/C=C(\C)N(C#N)C(C)Br

| product | reaction energy (eV) | barrier (eV) |
|---|---|---|
| C=CBr.CC/C(C)=N/C#N | +0.76 ± 0.03 | 2.39 ± 0.03 |
| C=C=CC.CC(Br)N=C=N | +1.72 ± 0.03 | 3.16 ± 0.03 |
| C/C=C(\C)NC#N.C=CBr | +1.06 ± 0.03 | 3.39 ± 0.03 |

---

From CC(C)(O)S

| product | reaction energy (eV) | barrier (eV) |
|---|---|---|
| CC(C)=S.O | +0.50 ± 0.02 | 1.79 ± 0.02 |
| CC(C)=O.S | +0.37 ± 0.02 | 1.99 ± 0.02 |
| C=C(C)S.O | +0.69 ± 0.02 | 3.07 ± 0.02 |
| C.CC(O)=S | +0.24 ± 0.02 | 3.79 ± 0.09 |
| C.CC(=O)S | +0.16 ± 0.02 | 3.79 ± 0.02 |